Isomers, calculated energies in kcal/mol (gas phase, electronic energies; best shapes found; machine-learned potential)

isomer,energy
O=C1CSC=CO1,0.0
O=C=CSCC=O,21.0 ± 0.5
OC1=CSC=CO1,22.6 ± 0.5
O=C1CS[C]CO1,45.4 ± 0.5
C=C1OC(C=S)O1,46.5 ± 0.5

---

isomer,energy
CC1=CB(N)C(C)(CBr)C1,0.0
CC#CB(N)CC(C)(C)Br,19.5 ± 0.7
CC#CB(N)C(C)(Br)CC,20.3 ± 0.7
CC#CB(N)C(C)(C)CBr,22.5 ± 0.7
CC(C)(CBr)B(N)C1=CC1,49.6 ± 0.7

---

isomer,energy
OC1CC=C(CCl)C1,0.0
CC1(CCl)C=CCO1,6.0 ± 0.6
C/C(=C\CC=O)CCl,7.7 ± 0.6
C/C(=C\C=C\O)CCl,10.3 ± 0.6
C/C(=C/Cl)[C@H]1C[C@H]1O,24.5 ± 0.6
C=C(CCl)[C@H]1C[C@H]1O,26.5 ± 0.6

---

isomer,energy
CCNC(C)(Cl)C(=O)C(N)=O,0.0
CCN[C@](C)(Cl)[C@]1(O)NC1=O,42.9 ± 0.8
CCN[C@](C)(Cl)[C@@]1(O)OC1=N,46.2 ± 0.8

---

isomer,energy
C/C(=C/CC(=O)O)N=C=O,0.0
CC1=NC(=O)C(=O)OCC1,18.0 ± 0.7
CC1=CCOC(C(=O)O)=N1,18.9 ± 0.7
C=C/C(C)=N\C(=O)C(=O)O,20.8 ± 0.7
C=C=C(C)/N=C(\O)C(=O)O,42.3 ± 0.7

---

isomer,energy
C/N=C1/C=C[SiH2]C1,0.0
C/N=C1/[C@@H]2C[SiH2][C@H]12,38.7 ± 0.5
C=C/C(C=[SiH2])=N/C,45.3 ± 0.5
C=NC1=CC1C[SiH3],64.5 ± 0.5

---

isomer,energy
N=C1C[C@H](CF)C=C=C[C@@H]1Cl,0.0
C/C(N)=C(\Cl)C#C/C=C\CF,0.7 ± 0.8
CC(=N)C(Cl)C=C=C/C=C/F,3.4 ± 0.8
CC(=N)C(Cl)C#C/C=C\CF,5.8 ± 0.8
C=CC=C=C(F)C(Cl)C(C)=N,7.9 ± 0.8

---

isomer,energy
C=C(O)C(=O)SCC,0.0
CC(=O)C1(O)CCS1,4.5 ± 0.6
C=C(O)C(=O)CCS,5.3 ± 0.6
C=C(O)C1(O)CCS1,17.7 ± 0.6
C/C(O)=C(/O)CC=S,19.2 ± 0.6

---

isomer,energy
C=C1C(=O)C2=C1CCC2,0.0
C=C=C1CCCC1=C=O,4.7 ± 0.4
C=C=C(C=C=O)CC=C,20.9 ± 0.4
C#CC12CCCC1=C2O,57.2 ± 0.4

---

isomer,energy
B/C(O)=C(\O)CC,0.0
CCC1[OH+][BH2-]C1=O,2.6 ± 0.5
[BH2-]=C(O)/C([OH2+])=C/C,59.0 ± 0.5